Retro-[2+2] cycloaddition, calculated (gas phase, electronic energies; products apart; closed-shell steps only; machine-learned potential, ±0.03 eV)

(barrier, reaction energy; eV)
C=CC1(C(=C)N)OCS1>>C=CC(=O)C(=C)N.C=S  1.23  0.20
CN(N)C#CC1(O)NCO1>>C=N.CN(N)C#CC(=O)O  1.79  -0.51
CC(N)/C=C1/CCO1>>C=C.CC(N)C=C=O  2.57  0.42
C[C@H]1C(=O)CN1[C@@H](C)N(C)C>>C=NC(C)N(C)C.CC=C=O  2.58  0.92
C=C1CO/C1=N\CF>>C=C=C=NCF.C=O  2.72  1.88
CC(N)/C=C1/CCO1>>C=C=CC(C)N.C=O  3.22  1.14